Computed barriers and reaction energies (electronic energies, gas phase; products apart; closed-shell steps only)

reactant: CSC(/C(O)=[CH:1]/C)=[CH:2]\C
product: CSC1=C(O)[C@H:1](C)[C@H:2]1C
bonds: formed C1–C2
barrier: 1.66 ± 0.03 eV
reaction energy: 0.24 ± 0.03 eV

reactant: C/C=C(/C(SC)=[CH:2]/C)[OH:1]
product: C/C=C(/C(=[S+]\C)[CH2:2]C)[O-:1]
bonds: broken O1–H3; formed C2–H3
barrier: 2.08 ± 0.03 eV
reaction energy: 1.37 ± 0.03 eV

reactant: C/C=[C:2](/C(O)=[CH:1]/C)[S:3][CH3:4]
product: CC=[C:2]=C(O)[CH2:1]C.[S:3]=[CH2:4]
bonds: broken C2–S3, C4–H5; formed C1–H5
barrier: 2.41 ± 0.03 eV
reaction energy: 1.98 ± 0.03 eV

reactant: C/C=C(SC)/C(=[CH:1]/C)[OH:2]
product: C/C=C(\SC)C([CH2:1]C)=[O:2]
bonds: broken O2–H3; formed C1–H3
barrier: 2.73 ± 0.03 eV
reaction energy: -0.34 ± 0.03 eV

reactant: C/C=C(O)/C(=C/[CH3:1])[S:2][CH3:3]
product: C/C=C(\O)C(C=[CH2:1])=[S:2].[CH4:3]
bonds: broken C1–H4, S2–C3; formed C3–H4
barrier: 2.92 ± 0.03 eV
reaction energy: 0.54 ± 0.03 eV


reactant: C=[C:1]([OH:2])[C:3](=O)C#[C:4]CO
product: C=[C:1]=[O:2].O=[C:3]=C=[CH:4]CO
bonds: broken C1–C3, O2–H5; formed C4–H5
barrier: 2.51 ± 0.02 eV
reaction energy: 0.99 ± 0.02 eV

reactant: C=C(O)C(C#C[CH2:2]O)=[O:1]
product: C=C(O)C(=C=C=[CH:2]O)[OH:1]
bonds: broken C2–H3; formed O1–H3
barrier: 2.92 ± 0.02 eV
reaction energy: 0.71 ± 0.02 eV

reactant: C=C(C(=O)[C:2]#[C:3]CO)[OH:1]
product: C=C1C(=O)/[C:2](=[CH:3]\CO)[O:1]1
bonds: broken O1–H4; formed O1–C2, C3–H4
barrier: 3.26 ± 0.02 eV
reaction energy: -0.03 ± 0.02 eV

reactant: O=[C:3](C#[C:4]CO)[C:2](O)=[CH2:1]
product: O=[C:3]=C=[CH:4]CO.O[C:2]#[CH:1]
bonds: broken C1–H5, C2–C3; formed C4–H5
barrier: 3.37 ± 0.02 eV
reaction energy: 2.45 ± 0.02 eV

reactant: C=C(O)C(=O)[C:1]#[C:2]C[OH:3]
product: C=C(O)C(=O)/[CH:1]=[C:2]1\C[O:3]1
bonds: broken O3–H4; formed C1–H4, C2–O3
barrier: 3.53 ± 0.02 eV
reaction energy: -0.03 ± 0.02 eV

reactant: C=C(O)C(=O)C#[C:1][CH2:2][OH:3]
product: C=C(O)C(=O)C#[CH:1].[CH2:2]=[O:3]
bonds: broken C1–C2, O3–H4; formed C1–H4
barrier: 3.64 ± 0.02 eV
reaction energy: 0.91 ± 0.02 eV


reactant: O=CC1(CO)N[CH2:1][O:2]C1=S
product: O=CC(CO)([NH+]=[CH2:1])C([S-])=[O:2]
bonds: broken C1–O2
barrier: 1.06 ± 0.03 eV
reaction energy: 0.87 ± 0.03 eV

reactant: S=C1OCN[C:2]1(C=[O:1])[CH2:3][OH:4]
product: S=C1OCN/[C:2]1=C\[OH:1].[CH2:3]=[O:4]
bonds: broken C2–C3, O4–H5; formed O1–H5
barrier: 1.68 ± 0.03 eV
reaction energy: 1.04 ± 0.03 eV

reactant: OCC1([CH:2]=[O:1])C(=S)OC[NH:3]1
product: OC[C@@]12C(=S)OC[N:3]1[C@@H:2]2[OH:1]
bonds: broken N3–H4; formed O1–H4, C2–N3
barrier: 3.04 ± 0.03 eV
reaction energy: 0.73 ± 0.03 eV

reactant: O=CC1(CO)N[CH2:1][O:2][C:3]1=S
product: O=CC(CO)(N[CH:1]=[O:2])[CH:3]=S
bonds: broken C1–H4, O2–C3; formed C3–H4
barrier: 3.49 ± 0.03 eV
reaction energy: -0.02 ± 0.03 eV


reactant: C[C@@H]1[C@H](O)[C@@H:1]2[O:2][C:3](=O)[N:4]12
product: C[C@H]([C@H](O)[CH:1]=[O:2])[N:4]=[C:3]=O
bonds: broken C1–N4, O2–C3
barrier: 1.30 ± 0.03 eV
reaction energy: -1.10 ± 0.03 eV

reactant: C[C@@H]1[C@H](O)[C@@H:1]2[O:2][C:3](=O)[N:4]12
product: C[C@@H]1[C@H](O)[CH:1]=[N:4]1.O=[C:3]=[O:2]
bonds: broken C1–O2, C3–N4
barrier: 1.44 ± 0.03 eV
reaction energy: -0.57 ± 0.03 eV

reactant: C[C@H]1N2C(=O)[O:4][C@H:3]2[C@H:1]1[OH:2]
product: CC(N1C(=O)[OH+:4][CH-:3]1)[CH:1]=[O:2]
bonds: broken C1–C3, O2–H5; formed O4–H5
barrier: 3.02 ± 0.03 eV
reaction energy: 2.75 ± 0.03 eV

reactant: C[C@@H:1]1N2C(=O)O[C@@H]2[C@@H:2]1[OH:3]
product: C[CH2:1]N1C(=O)OC1[CH:2]=[O:3]
bonds: broken C1–C2, O3–H4; formed C1–H4
barrier: 3.58 ± 0.03 eV
reaction energy: -0.51 ± 0.03 eV